Easiest reactions found, calculated (gas phase, no zero-point energy; ±2 kJ/mol)

Start: C=C/C(N)=C\CS

| product | barrier (kJ/mol) | reaction energy (kJ/mol) | kind |
|---|---|---|---|
| C/C=C(N)\C=C\S | 161 | -8 | [1,5] hydrogen shift |
| NC1=CCSCC1 | 181 | -74 |  |
| NC1=CCC1CS | 184 | 24 | ring closure (ring of 4) |
| C=CC(=N)CCS | 268 | -8 | [1,3] hydrogen shift |